Calculated reaction energies (gas phase, no zero-point energy; reactants and products apart; closed-shell steps only; ±0.6 kcal/mol)

{
 "reactant": "CC1=CCC1/C(C#N)=N/O",
 "reactions_kcal_mol": [
  {
   "product": "C=C/C(C)=C/C(C#N)=N/O",
   "reaction_energy": -9,
   "type": "ring opening"
  },
  {
   "product": "C=C/C(C)=C\\C(C#N)=N\\O",
   "reaction_energy": -7,
   "type": "ring opening"
  }
 ]
}

---

{
 "reactant": "CC1(N)C=C1N.NC1C=C(O)C1",
 "reactions_kcal_mol": [
  {
   "product": "C[C@@]1(N)C[C@@]1(N)[C@@H]1C(=O)C[C@@H]1N",
   "reaction_energy": -60,
   "type": "addition"
  },
  {
   "product": "CC1(N)CC1=N.NC1CC(=O)C1",
   "reaction_energy": -23
  },
  {
   "product": "C[C@@]1(N)C(=N)[C@H]1[C@H]1[C@H](N)C[C@@H]1O",
   "reaction_energy": -36,
   "type": "addition"
  }
 ]
}

---

{
 "reactant": "COC(C=S)C(C)(C)O",
 "reactions_kcal_mol": [
  {
   "product": "C=C(C)O.CO/C=C\\S",
   "reaction_energy": 22
  },
  {
   "product": "C=O.CC(C)(O)/C=C/S",
   "reaction_energy": 13,
   "type": "loss of formaldehyde"
  },
  {
   "product": "C=O.CC(C)(O)/C=C\\S",
   "reaction_energy": 12,
   "type": "loss of formaldehyde"
  },
  {
   "product": "CO/C(=C/S)C(C)(C)O",
   "reaction_energy": 0,
   "type": "[1,3] hydrogen shift"
  },
  {
   "product": "COC(C=S)=C(C)C.O",
   "reaction_energy": 11,
   "type": "loss of water"
  },
  {
   "product": "C=C(C)C(C=S)OC.O",
   "reaction_energy": 17,
   "type": "loss of water"
  },
  {
   "product": "C.COC(C=S)C(C)=O",
   "reaction_energy": 13,
   "type": "loss of methane"
  }
 ]
}

---

{
 "reactant": "C=C(OC)C(N)(F)S",
 "reactions_kcal_mol": [
  {
   "product": "C=C(OC)C(N)=S.F",
   "reaction_energy": -5,
   "type": "loss of hydrogen fluoride"
  },
  {
   "product": "C=C(OC)C(=N)S.F",
   "reaction_energy": 7,
   "type": "loss of hydrogen fluoride"
  },
  {
   "product": "C=C(OC)C([NH3+])(F)[S-]",
   "reaction_energy": 20,
   "type": "[1,3] hydrogen shift"
  },
  {
   "product": "CO[C@@]1(C)S[C@@]1(N)F",
   "reaction_energy": 0
  },
  {
   "product": "C=C(OC)C(=N)F.S",
   "reaction_energy": 12,
   "type": "loss of hydrogen sulfide"
  }
 ]
}

---

{
 "reactant": "C=C(C#CC)C(Cl)SC",
 "reactions_kcal_mol": [
  {
   "product": "C=S.CC#C/C(C)=C/Cl",
   "reaction_energy": 24
  },
  {
   "product": "C=C=C=C(C)C(Cl)SC",
   "reaction_energy": 9,
   "type": "[1,5] hydrogen shift"
  }
 ]
}

---

{
 "reactant": "C=C1C=CC[C@@H](C)[C@H]1CC",
 "reactions_kcal_mol": [
  {
   "product": "C=CC/C=C\\C(C)=C\\CC",
   "reaction_energy": 26
  },
  {
   "product": "C=CCC(=C)C(C=C)CC",
   "reaction_energy": 29
  }
 ]
}

---

{
 "reactant": "CC(C)(CSN=O)ON",
 "reactions_kcal_mol": [
  {
   "product": "CC(C)(C=S)ON.N=O",
   "reaction_energy": 34
  },
  {
   "product": "CCC(C)(ON)SN=O",
   "reaction_energy": 4
  }
 ]
}

---

{
 "reactant": "OC1=NNC2CN12",
 "reactions_kcal_mol": [
  {
   "product": "OC1=NCC=[NH+][N-]1",
   "reaction_energy": -10,
   "type": "ring opening"
  },
  {
   "product": "O=C1NNC2CN12",
   "reaction_energy": -9,
   "type": "[1,3] hydrogen shift"
  }
 ]
}

---

{
 "reactant": "CCP(N)CO.FCC1=CCN1",
 "reactions_kcal_mol": [
  {
   "product": "CCP(N)CO[C@@H]1CN[C@H]1CF",
   "reaction_energy": -21,
   "type": "addition"
  },
  {
   "product": "NP(CO)CC[C@@H]1CN[C@H]1CF",
   "reaction_energy": -27,
   "type": "addition"
  }
 ]
}

---

{
 "reactant": "COCSC(=O)C1CON1[SiH3]",
 "reactions_kcal_mol": [
  {
   "product": "COCSC(=O)C1CO[SiH2]N1",
   "reaction_energy": -96
  },
  {
   "product": "COCS/C(O)=C1/CON1[SiH3]",
   "reaction_energy": 16,
   "type": "[1,3] hydrogen shift"
  },
  {
   "product": "COCSC(=O)/C(CO)=N\\[SiH3]",
   "reaction_energy": -53
  }
 ]
}

---

{
 "reactant": "C=C(CC(S)(OC)SC)SC",
 "reactions_kcal_mol": [
  {
   "product": "C=C(C)SC.COC(=S)SC",
   "reaction_energy": 1
  },
  {
   "product": "C=C(CC(=S)SC)SC.CO",
   "reaction_energy": 4,
   "type": "loss of methanol"
  },
  {
   "product": "C=C(CC(=S)OC)SC.CS",
   "reaction_energy": 7,
   "type": "loss of methanethiol"
  },
  {
   "product": "C=C([CH-]C(S)(OC)SC)[SH+]C",
   "reaction_energy": 69,
   "type": "[1,3] hydrogen shift"
  }
 ]
}

---

{
 "reactant": "CSC(C)S/C=C/Br",
 "reactions_kcal_mol": [
  {
   "product": "C=CSC.S=CCBr",
   "reaction_energy": 22
  },
  {
   "product": "C=CS/C=C/Br.CS",
   "reaction_energy": 26,
   "type": "loss of methanethiol"
  },
  {
   "product": "Br.C#CSC(C)SC",
   "reaction_energy": 32,
   "type": "loss of hydrogen bromide"
  },
  {
   "product": "CC(C)SS/C=C/Br",
   "reaction_energy": -8
  }
 ]
}